Isomers, calculated energies in eV (electronic energies, gas phase; best shapes found; machine-learned potential)

OC1(Br)NN=CC1=S  0.00
OC1(Br)N=NCC1=S  0.52 ± 0.03
N=NCC(=S)C(=O)Br  0.82 ± 0.03
C=C(SN=N)C(=O)Br  0.83 ± 0.03

C=C(CO)C(C)(C)NC  0.00
CN1C(C)(C)C1(C)CO  0.21 ± 0.03
CNC(C)(C)C1(C)CO1  0.26 ± 0.03

CC[C+](C)C(C)C  0.00
CC(C)[CH+]C(C)C  0.41 ± 0.01
C[CH+]CCC(C)C  0.54 ± 0.01

N#CCC/C(F)=C/O  0.00
CCC(F)(C#N)C=O  0.01 ± 0.02
C=CC(=N)/C(F)=C\O  0.53 ± 0.02
N=C1CCC1(F)C=O  0.66 ± 0.02
CCC(=N)C(F)=C=O  0.84 ± 0.02
N=C=CC/C(F)=C\O  1.35 ± 0.02